[1,2] hydrogen shift, calculated (gas phase, no zero-point energy; closed-shell steps only; machine-learned potential)

(reaction energy, barrier; kJ/mol)
CO/C(C#N)=[NH+]/[S-] | CO/C(C#N)=N/S | -66 ± 2 | 150 ± 2
C/N=C1\CC=C(N)CO1 | C[N-]C1=CCC(=[NH2+])CO1 | 232 ± 9 | 283 ± 3
CN(O)C1(C=N)CC/C1=N\O | CN(O)C1(C=N)CC/C1=[NH+]\[O-] | 52 ± 3 | 246 ± 3
FC1=C2CP12 | FC1=C2C=[PH]12 | 84 ± 2 | 186 ± 2
CC(=O)O/C=C/OCC=O | CC(=O)O/C=C/[OH+]/C=C\[O-] | 283 ± 2 | 339 ± 2
C=C1[SiH2]N=C(NC)S1 | C=C1[SiH-][NH+]=C(NC)S1 | 125 ± 2 | 297 ± 2